Isomers, calculated energies in kcal/mol (gas phase, electronic energies; best shapes found; ±0.6 kcal/mol)

C=C1C(=N)[C@@H](N)[C@H](C)N1N < C=CN(N)[C@@H](C)[C@H](N)C#N < C=C(C(=N)C=N)N(N)CC
0.0, 9.2, 21.1

CC(=N)CNCC(C)O < CN[C@H]1CNC[C@@H](C)O1 < C[C@@H]1CNC[C@H](C)NO1 < C/C=C/NCC(C)NO < C=NCC(C)ONCC < C[C@@H]1CN[CH-][C@H](C)[NH2+]O1
0.0, 0.6, 31.7, 39.9, 46.5, 108.8

C[C@@H](Cl)O[C@H]1NCCC1=O < C[C@@H](Cl)O[C@H]1NCC=C1O < C[C@@H](Cl)O[C@H]1[NH2+]CC=C1[O-]
0.0, 11.5, 38.4

NC(=O)CNSC=O < NC(=O)SNCC=O < N=CSNCC(=O)O < NC1OC(=O)CNS1 < NC1OC(O)=CNS1 < O[C@@]12CNS[C@@H](N1)O2
0.0, 4.2, 7.2, 11.6, 29.4, 30.2